Calculated reactions, lowest barriers found (electronic energies, gas phase; products apart; ±0.7 kcal/mol)

Start: NS[C@H]1SN=C(N=O)[C@@H]1N

| product | barrier (kcal/mol) | reaction energy (kcal/mol) |
|---|---|---|
| N=CC(SN)SN=C=NO | 45 | +18 |
| NS.Nc1csnc1N=O | 49 | +1 |
| NSC1[SH+][N-]C(N=O)=C1N | 53 | +34 |
| NS[C@H]1SN[C@]2(N=O)N[C@H]12 | 80 | +19 |